[R]C(C)Cl with fluoride (substitution at carbon): computed barriers against R (gas phase, no zero-point energy; relative to the pair in contact; products in contact; lowest routes found; from a machine-learned potential)

R = 4-methoxyphenyl: COc1ccc(C(C)Cl)cc1.[F-] → COc1ccc(C(C)F)cc1.[Cl-]

| R | barrier (eV) | reaction energy (eV) |
|---|---|---|
| acetyl | 0.24 ± 0.02 | -0.93 ± 0.02 |
| H | 0.28 ± 0.01 | -0.99 ± 0.01 |
| cyclobutyl | 0.46 ± 0.02 | -1.14 ± 0.02 |
| isopropyl | 0.49 ± 0.02 | -1.11 ± 0.02 |
| vinyl | 0.54 ± 0.02 | -1.11 ± 0.02 |
| 4-methoxyphenyl | 0.57 ± 0.04 | -1.09 ± 0.04 |
| 4-(trifluoromethyl)phenyl | 0.58 ± 0.04 | -1.02 ± 0.04 |
| phenyl | 0.58 ± 0.03 | -1.06 ± 0.03 |
| 2-oxopropyl | 0.73 ± 0.02 | -1.01 ± 0.02 |